Computed barriers and reaction energies (gas phase, electronic energies; products apart; ±0.6 kcal/mol)

reactant: CC([NH:1]C(F)CN)=[O:2]
product: C/C(=[N:1]\C(F)CN)[OH:2]
bonds: broken N1–H3; formed O2–H3
barrier: 47.5 kcal/mol
reaction energy: 14.9 kcal/mol

reactant: CC(=O)[NH:3][CH:1](CN)[F:2]
product: CC(=O)/[N:3]=[CH:1]/CN.[FH:2]
bonds: broken C1–F2, N3–H4; formed F2–H4
barrier: 50.3 kcal/mol
reaction energy: 25.4 kcal/mol

reactant: C[C:4](=O)[NH:3][CH:1](CN)[F:2]
product: C[C:4](=O)[F:2].NC[CH:1]=[NH:3]
bonds: broken C1–F2, N3–C4; formed F2–C4
barrier: 51.5 kcal/mol
reaction energy: 24.8 kcal/mol

reactant: C[C:3](=O)[NH:2]C(F)C[NH2:1]
product: C[C:3](=O)[NH:1]CC(F)[NH2:2]
bonds: broken N1–H4, N2–C3; formed N1–C3, N2–H4
barrier: 62.1 kcal/mol
reaction energy: -2.2 kcal/mol

reactant: NCC(F)NC([CH3:1])=[O:2]
product: NCC(F)NC(=[CH2:1])[OH:2]
bonds: broken C1–H3; formed O2–H3
barrier: 68.0 kcal/mol
reaction energy: 24.1 kcal/mol

reactant: CC(=O)N[CH:1](F)C[NH2:2]
product: CC(=O)N[C-:1](F)C[NH3+:2]
bonds: broken C1–H3; formed N2–H3
barrier: 76.2 kcal/mol
reaction energy: 67.9 kcal/mol